Easiest reactions found, calculated (electronic energies, gas phase; products apart; closed-shell steps only)

From FC(F)C=C=Cc1ccco1
  F.F/C=C/C#Cc1ccco1   ΔE = 19 ± 1 kcal/mol, activation energy 69 ± 1 kcal/mol
  FC(F)C1=CC=C2OC=CC21   ΔE = -3 ± 1 kcal/mol, activation energy 70 ± 1 kcal/mol
  FC(F)=C/C=C/c1ccco1   ΔE = -13 ± 1 kcal/mol, activation energy 71 ± 1 kcal/mol
  FC(F)/C=C1\C=C2C=CC1O2   ΔE = 61 ± 1 kcal/mol, activation energy 78 ± 1 kcal/mol
  O=CC1C=C=C/C1=C\C(F)F   ΔE = 54 ± 2 kcal/mol, activation energy 91 ± 1 kcal/mol

From C=C/C(=C/O)C(C)C(C)=O
  C=CC1=CO[C@@](C)(O)[C@@H]1C   ΔE = -2 ± 1 kcal/mol, activation energy 42 ± 1 kcal/mol
  C=C1O[C@@H](C)/C(=C/O)[C@@H]1C   ΔE = 7 ± 1 kcal/mol, activation energy 64 ± 1 kcal/mol
  C=C/C(C=O)=C/C.CC=O   ΔE = 26 ± 1 kcal/mol, activation energy 67 ± 1 kcal/mol
  C=C[C@@]1(CO)CC(=O)[C@@H]1C   ΔE = 13 ± 1 kcal/mol, activation energy 72 ± 2 kcal/mol
  C=C[C@@H](C=O)[C@H](C)C(C)=O   ΔE = 1 ± 1 kcal/mol, activation energy 72 ± 1 kcal/mol
  C[C@@H]1C2=CC[C@]1(C)O[C@H]2O   ΔE = 49 ± 1 kcal/mol, activation energy 73 ± 1 kcal/mol
  C[C@@H]1C2=CCO[C@]1(C)[C@H]2O   ΔE = 64 ± 1 kcal/mol, activation energy 78 ± 1 kcal/mol

From NC[C@@H]1OC[C@H]2N[C@@H]12
  NCC1[CH-][NH+]=CCO1   ΔE = 23 ± 1 kcal/mol, activation energy 67 ± 2 kcal/mol
  NCC1C=NCCO1   ΔE = -9 ± 1 kcal/mol, activation energy 69 ± 1 kcal/mol
  NCC1CN=CCO1   ΔE = -11 ± 1 kcal/mol, activation energy 70 ± 1 kcal/mol
  CO[C@@H](CN)[C@H]1C=N1   ΔE = 30 ± 1 kcal/mol, activation energy 122 ± 1 kcal/mol

From CC(CF)NCOCO
  C=O.CC(CF)NCO   ΔE = 18 ± 1 kcal/mol, activation energy 50 ± 1 kcal/mol
  C=NC(C)CF.OCO   ΔE = 14 ± 1 kcal/mol, activation energy 53 ± 1 kcal/mol
  C=C(C)NCOCO.F   ΔE = 6 ± 1 kcal/mol, activation energy 68 ± 1 kcal/mol
  CC(C)(F)NCOCO   ΔE = -10 ± 1 kcal/mol, activation energy 70 ± 1 kcal/mol
  CC(CF)NC=O.CO   ΔE = -5 ± 1 kcal/mol, activation energy 82 ± 1 kcal/mol